Isomers, calculated energies in kcal/mol (gas phase, electronic energies; best shapes found; machine-learned potential, ±0.5 kcal/mol)

CN1[C][C@@H](Br)C[C@]1(C)O  0.0
CN(C#CBr)C(C)(C)O  14.5
CC(C)=[N+](C)/[C-]=C(\O)Br  25.0

C=C(C)CN[O-]  0.0
C=C([CH2-])CNO  8.4
C=C(C)C[N-]O  11.1
C[C-]1CNOC1  16.1